Easiest reactions found, calculated (electronic energies, gas phase; relative to separate molecules; machine-learned potential)

C=C1CC1(O)Br.C=N/N=C(\N)Cl

| product | barrier (eV) | reaction energy (eV) | kind |
|---|---|---|---|
| C=NN[C@](N)(Cl)O[C@@]1(Br)CC1=C | 1.20 ± 0.04 | -0.14 ± 0.04 | addition |
| C=NN(CC1=C[C@]1(O)Br)[C@@H](N)Cl | 2.14 ± 0.04 | -0.13 ± 0.04 | addition |
| C=N/N=C(/Cl)NC[C@H]1C[C@@]1(O)Br | 2.54 ± 0.04 | -1.22 ± 0.04 | addition |


CC(C)=C1CCC1=S

| product | barrier (eV) | reaction energy (eV) | kind |
|---|---|---|---|
| C=C(C)C1=C(S)CC1 | 1.28 ± 0.02 | 0.25 ± 0.02 | [1,5] hydrogen shift |
| CC(C)=C1[C]SCC1 | 2.65 ± 0.09 | 0.92 ± 0.02 | [1,2] shift of a group |
| CC(C)=C1CC=C1S | 2.68 ± 0.02 | 0.41 ± 0.02 |  |


FC1(P)C=CC1.NN[C]C1=CC1

| product | barrier (eV) | reaction energy (eV) | kind |
|---|---|---|---|
| NN[C@H](P[C@@]1(F)C=CC1)C1=CC1 | 0.77 ± 0.04 | -2.03 ± 0.04 | addition |


C=N/C(Cl)=C(\F)Cl

| product | barrier (eV) | reaction energy (eV) | kind |
|---|---|---|---|
| FC1(Cl)CN=C1Cl | 1.62 ± 0.02 | -0.30 ± 0.02 | ring closure (ring of 4) |
| FC(Cl)=C=NCCl | 2.59 ± 0.02 | 0.48 ± 0.02 | [1,3] shift of a group |